Calculated relative energies of isomers, kcal/mol (electronic energies, gas phase; best shapes found; machine-learned potential)

isomer,energy
C=C(/C=C/S(C)(=O)=O)B(O)O,0.0
C=C(/C=C\S(C)(=O)=O)B(O)O,3.4 ± 0.8
CS(=O)(=O)C1C=C(B(O)O)C1,7.4 ± 0.8
CS(=O)(O)=C1C=C(B(O)O)C1,54.0 ± 0.8

---

isomer,energy
CC/N=C(\C#N)CO,0.0
CCN1OCC1C#N,48.3 ± 0.6
C/C=N\OCC=C=N,53.5 ± 0.6

---

isomer,energy
OC[C@@H]1CC2=CC=C[C@H]21,0.0
OC[C@@H]1CC2=CC=C[C@@H]21,0.9 ± 0.4
C#CCC(=C)/C=C\CO,19.2 ± 0.4
C#CCC1=CC(CO)C1,25.2 ± 0.4
C#C[C@@H]1[C@@H]2C[C@@H](CO)[C@H]12,29.8 ± 0.4
C=C1CC12C=C(CO)C2,31.6 ± 0.4
C#C[C@@H]1[C@@H]2C[C@H](CO)[C@H]12,32.1 ± 0.4

---

isomer,energy
C=CC(=C)CCl,0.0
C=C1CCC1Cl,6.0 ± 0.4
ClCC1=CCC1,9.2 ± 0.4
C=C=CCCCl,13.8 ± 0.4